Calculated barriers for different R in [R]C#C with methylborane (gas phase, no zero-point energy; relative to separate molecules; lowest routes found; ±2 kJ/mol)

R = isopropyl: BC.C#CC(C)C → B/C(=C\C)C(C)C

barrier, reaction energy (kJ/mol)
dimethylphosphino: 54, -154
cyanomethyl: 60, -180
isopropyl: 61, -157
ethyl: 62, -160
H: 62, -176